Calculated relative energies of isomers, kJ/mol (gas phase, electronic energies; best shapes found; ±2 kJ/mol)

isomer,energy
C=CCOS(=O)[O-],0
O=S([O-])/C=C/CO,53
O=S([O-])CC1CO1,88
O=S1CC([O-])CO1,115
O=S1CC(C[O-])O1,183

isomer,energy
CC1=C[C@H](C)O[C@H]1CF,0
CC1=CO[C@@H](CF)[C@H]1C,6
C[C@H]1[C@@H]2C[C@@H]2O[C@H]1CF,59